Loss of hydrogen bromide, calculated barrier and reaction energy (gas phase, electronic energies; products apart; closed-shell steps only)

barrier, reaction energy in kJ/mol
C/C=C(\S)C(C)(O)Br | Br.C/C=C(\S)C(C)=O | 102 ± 3 | +29 ± 3
C=CN(C)C(C)(Br)CF | Br.C=CN(C)C(=C)CF | 108 ± 3 | +94 ± 3
O=C(Br)CP | Br.O=C=CP | 164 ± 2 | +110 ± 2
C/C(P)=C(\CO)CBr | Br.C=C(CO)C(C)=P | 165 ± 3 | +71 ± 2
CC(=C=CBr)CO | Br.C#CC(=C)CO | 203 ± 2 | +81 ± 2
CC(Br)C(C)(N)N | Br.C=CC(C)(N)N | 206 ± 2 | +103 ± 2
C/C(P)=C(\CO)CBr | Br.C=C(P)C(=C)CO | 208 ± 3 | +83 ± 2
O=C(Br)CP | Br.O=C1CP1 | 212 ± 2 | +161 ± 2
C[C@H]1CCC([C@H](Cl)Br)=N1 | Br.CC1=N/C(=C/Cl)CC1 | 225 ± 3 | +46 ± 3
CCC(Br)(CNC)C(=O)CO | Br.CC/C(=C\NC)C(=O)CO | 232 ± 3 | +42 ± 3
FC(CBr)C1(Cl)NN1 | Br.C=C(F)C1(Cl)NN1 | 285 ± 2 | +91 ± 2
CC(O)/C(Br)=C/O[SiH3] | Br.CC(O)=C=CO[SiH3] | 321 ± 2 | +114 ± 2